Isomers by computed energy, kcal/mol (gas phase, electronic energies; best shapes found; from a machine-learned potential, ±0.6 kcal/mol)

N=N[C@H]1CCC[C@@H]1N < N=CCCC/C=N/N < N=[NH+][C-]1CCCC1N ≈ CCCC(C=N)N=N < N=CCCCCN=N
0.0, 8.0, 12.8, 12.8, 13.9

CCNCC(=O)Cl < CNCCC(=O)Cl < C=C(Cl)ONCC
0.0, 0.2, 53.4

C=C(Cl)C1=C(C)CC1(C)C#N < C=C1CC(C)(C#N)/C1=C(/C)Cl < C=C(Cl)[C@]12C[C@@]1(C#N)C[C@@H]2C < CC1=C=NCC(Cl)=C=C(C)C1
0.0, 1.5, 9.0, 34.8

CCC(C)(F)/C=N/C < CCC(F)C/C=N/C < C/C=C(\F)C(C)NC < CC/C(F)=C\CNC < CC[C@]1(F)C[C@@H]1NC < [CH2-]/[NH+]=C/C(C)(F)CC
0.0, 2.0, 7.7, 11.4, 17.6, 33.0